Retro-[2+2] cycloaddition: 6 computed examples (gas phase, electronic energies; products apart; closed-shell steps only)

(barrier, reaction energy; kcal/mol)
C[C@H]1C(=O)C[C@@H]1N → C=CN.CC=C=O: 37.3 ± 0.5, 24.3 ± 0.5
C[C@H]1O[C@@H](OO)N1C=O → C/C=N/C=O.O=COO: 39.7 ± 0.6, -0.8 ± 0.6
CC(C)(P)C1([SiH3])NCO1 → C=N.CC(C)(P)C(=O)[SiH3]: 42.0 ± 0.7, -1.6 ± 0.6
C[C@]1(N)CO[C@H]1CF → C=C(C)N.O=CCF: 61.4 ± 2.1, 5.7 ± 0.6
C[C@H]1CC[C@@H]1[C@H](C)N → C=CC.C=CC(C)N: 70.0 ± 2.1, 22.5 ± 0.6
N[C@H]1[C@H]2S[C@@H](O)[C@@H]12 → NC1C=C1.OC=S: 78.5 ± 0.6, 39.5 ± 0.5